Computed reactant, transition state and product (gas phase, electronic energies; machine-learned potential, ±0.5 kcal/mol)

CC#CC1NC1=O → CC#CC=N.[C-]#[O+] (retro-[2+1] cycloaddition)

12
reactant, positions in Å
C 2.03 1.59 -0.51
C 0.83 0.88 -0.09
C -0.17 0.29 0.25
C -1.36 -0.42 0.65
N -1.27 -1.93 0.92
C -1.85 -1.49 -0.23
O -2.32 -1.85 -1.27
H 2.00 1.79 -1.58
H 2.92 1.00 -0.29
H 2.11 2.54 0.02
H -2.01 0.08 1.35
H -0.36 -2.37 0.88

12
transition state, 36.7 kcal/mol above the reactant
C 2.06 1.57 -0.39
C 0.85 0.83 -0.05
C -0.15 0.22 0.24
C -1.30 -0.59 0.63
N -1.18 -1.90 1.13
C -2.01 -1.16 -0.57
O -2.46 -1.88 -1.36
H 2.07 1.81 -1.45
H 2.94 0.99 -0.15
H 2.10 2.51 0.17
H -2.04 0.00 1.18
H -0.34 -2.30 0.71

12
product, -17.4 kcal/mol relative to the reactant
C 2.10 1.50 -0.38
C 0.98 0.75 0.19
C 0.05 0.14 0.66
C -1.07 -0.57 1.20
N -1.11 -1.82 1.47
C -2.72 -0.89 -1.72
O -2.68 -1.83 -2.34
H 1.95 1.64 -1.45
H 3.03 0.96 -0.23
H 2.18 2.48 0.09
H -1.96 0.01 1.39
H -0.21 -2.25 1.24

Changing bonds at start, saddle and product (Å; atoms numbered as listed): C4–C6 1.48, 1.51, 3.37; N5–C6 1.36, 2.03, 3.69